Computed reactions, easiest found (gas phase, no zero-point energy; products apart; closed-shell steps only; machine-learned potential)

{
 "reactant": "C=C1CC/C(=C\\C)NC1",
 "reactions_kcal_mol": [
  {
   "product": "C=C1CCC(=N)C(C)C1",
   "barrier": 43.0,
   "reaction_energy": -12.8,
   "error": 0.6,
   "type": "[3,3] sigmatropic shift"
  }
 ]
}


{
 "reactant": "CC1=C=C(S)C(C)=NC1",
 "reactions_kcal_mol": [
  {
   "product": "CC1=CC(=S)C(C)=NC1",
   "barrier": 21.4,
   "reaction_energy": -48.9,
   "error": 0.6,
   "type": "[1,3] hydrogen shift"
  },
  {
   "product": "C=C(C)C#CS.CC#N",
   "barrier": 36.1,
   "reaction_energy": -2.0,
   "error": 0.6,
   "type": "retro-[4+2] cycloaddition"
  },
  {
   "product": "C=NC(C)C(=S)C#CC",
   "barrier": 62.4,
   "reaction_energy": -1.0,
   "error": 2.2
  },
  {
   "product": "CC1=C=C([S-])C(C)=[NH+]C1",
   "barrier": 67.7,
   "reaction_energy": 9.5,
   "error": 0.7,
   "type": "[1,4] hydrogen shift"
  },
  {
   "product": "C=C1NCC(C)=C=C1S",
   "barrier": 68.8,
   "reaction_energy": 6.3,
   "error": 0.7,
   "type": "[1,3] hydrogen shift"
  }
 ]
}


{
 "reactant": "O=CC1=P23C=CC12S3",
 "reactions_kcal_mol": [
  {
   "product": "S=C1C=CP23=C1C2O3",
   "barrier": 9.0,
   "reaction_energy": -39.1,
   "error": 0.6
  },
  {
   "product": "O=CC1=PC=CC1=S",
   "barrier": 17.0,
   "reaction_energy": -57.8,
   "error": 2.1
  },
  {
   "product": "O=CC#C/C=C\\P=S",
   "barrier": 19.6,
   "reaction_energy": -35.5,
   "error": 0.6
  },
  {
   "product": "O=CC1=C2C=CP2S1",
   "barrier": 22.4,
   "reaction_energy": -26.9,
   "error": 0.6
  },
  {
   "product": "C1=COC2C=PSC=12",
   "barrier": 34.9,
   "reaction_energy": -9.9,
   "error": 0.6
  }
 ]
}


{
 "reactant": "C[C@]12CC[C@H](C=N1)CC2",
 "reactions_kcal_mol": [
  {
   "product": "C=C.CC1=NC=CCC1",
   "barrier": 58.9,
   "reaction_energy": 38.8,
   "error": 0.7,
   "type": "retro-[4+2] cycloaddition"
  },
  {
   "product": "CC1=CCC(C=N)CC1",
   "barrier": 75.2,
   "reaction_energy": 11.6,
   "error": 2.1
  },
  {
   "product": "C[C@]12CC[C@H]([C]N1)CC2",
   "barrier": 79.4,
   "reaction_energy": 33.9,
   "error": 0.6,
   "type": "[1,2] hydrogen shift"
  },
  {
   "product": "C=CC1CCC(C)=NC1",
   "barrier": 86.5,
   "reaction_energy": 15.8,
   "error": 0.6
  }
 ]
}


{
 "reactant": "C=C(C)C(C)(/C=C/C)C(=C)F",
 "reactions_kcal_mol": [
  {
   "product": "C=C(F)[C@@]1(C)C(=C)C[C@@H]1CC",
   "barrier": 62.7,
   "reaction_energy": 2.2,
   "error": 2.1
  },
  {
   "product": "C=C(C)[C@@]1(C)[C@@H]2[C@H](C)C[C@@]21F",
   "barrier": 64.2,
   "reaction_energy": 15.9,
   "error": 2.1
  },
  {
   "product": "C#CC.C=C(C)/C(C)=C(/C)F",
   "barrier": 69.9,
   "reaction_energy": 31.2,
   "error": 0.8
  },
  {
   "product": "C#CF.C=C(C)/C(C)=C/CC",
   "barrier": 87.6,
   "reaction_energy": 52.9,
   "error": 0.8
  },
  {
   "product": "C=C(C)[C@@]1(C)C=C(C)C[C@@H]1F",
   "barrier": 116.8,
   "reaction_energy": -20.8,
   "error": 0.8
  }
 ]
}


{
 "reactant": "FC(Cl)(SBr)N1C[SiH2]1",
 "reactions_kcal_mol": [
  {
   "product": "F/C(=N/C[SiH2]Cl)SBr",
   "barrier": 19.9,
   "reaction_energy": -41.8,
   "error": 0.6
  },
  {
   "product": "F[SiH2]C/N=C(\\Cl)SBr",
   "barrier": 22.8,
   "reaction_energy": -55.6,
   "error": 0.6
  },
  {
   "product": "F/C(Cl)=N\\C[SiH2]SBr",
   "barrier": 23.9,
   "reaction_energy": -27.9,
   "error": 0.6
  },
  {
   "product": "F[SiH2]C/N=C(/Cl)SBr",
   "barrier": 25.2,
   "reaction_energy": -50.8,
   "error": 0.6
  }
 ]
}